Isomers by computed energy, kJ/mol (gas phase, electronic energies; best shapes found; ±3 kJ/mol)

| isomer | energy |
|---|---|
| C[SiH]1OC2=C([O-])CC=[N+]2CS1 | 0 |
| C[C@@H]1N2CS[Si@]1(C)OC2=C=O | 2 |
| C=CN1CS[SiH](C)OC1=C=O | 57 |

| isomer | energy |
|---|---|
| C=CC/C=C(/C#N)C=C | 0 |
| C/C=C(\C#N)C1C=CC1 | 26 |
| C=C/C=C/C(=C=N)C=C | 87 |
| C=CC(=C=N)C1C=CC1 | 140 |
| C[C@@H]1C(=C=N)[C@@H]2C=C[C@H]12 | 173 |

| isomer | energy |
|---|---|
| CC[C@H](F)N(C)[C@@H](C)F | 0 |
| C[C@H](CF)N(C)[C@@H](C)F | 25 |
| CC(F)[NH+](C)C(C)[CH-]F | 321 |

| isomer | energy |
|---|---|
| CCC(C#N)CC | 0 |
| C=C/C(N)=C/CC | 83 |
| CC[C@@H]1C(=N)[C@@H]1C | 168 |

| isomer | energy |
|---|---|
| CSn1nccn1 | 0 |
| CSn1ccnn1 | 11 |
| CSC1C=NN=N1 | 67 |

| isomer | energy |
|---|---|
| C=NC(=O)S(=O)OC | 0 |
| COCN1C(=O)S1=O | 50 |
| COOSCN=C=O | 150 |
| C=NC(=O)SOOC | 202 |